Computed activation energies (gas phase, no zero-point energy; relative to separate molecules; from a machine-learned potential, ±0.7 kcal/mol)

CP(O)C(F)(F)/N=C\S

| product | barrier (kcal/mol) | kind |
|---|---|---|
| CP(=[OH+])=C(F)/N=C\[S-].F | 22.4 | loss of hydrogen fluoride |
| CP1OC(S)NC1(F)F | 37.4 |  |
| CP1OC=NC1(F)F.S | 50.4 | loss of hydrogen sulfide |

O=C1O[C@H](O)CO[C@H](Cl)S1

| product | barrier (kcal/mol) | kind |
|---|---|---|
| O=CCOC(Cl)SC(=O)O | 45.4 |  |
| O=C(O)SC(Cl)O/C=C/O | 61.3 |  |
| O=CSC(Cl)OCC(=O)O | 65.0 |  |

C#CC(=O)C=O.CC1C=C(F)N1

| product | barrier (kcal/mol) | kind |
|---|---|---|
| C#C[C@](O)(C=O)[C@H]1C(F)=N[C@@H]1C | 12.9 | addition |
| C#CC(=O)[C@H](O)[C@@]1(F)C=C(C)N1 | 29.0 | addition |